Easiest reactions found, calculated (gas phase, electronic energies; products apart; closed-shell steps only)

{"reactant": "CCC(C)/C(CO)=C(\\C)F", "reactions_kcal_mol": [{"product": "C/C=C(\\CO)C(C)F.C=C", "barrier": 60.9, "reaction_energy": 27.2, "error": 0.7, "type": "loss of ethylene"}, {"product": "C=O.CCC(C)/C=C(\\C)F", "barrier": 87.8, "reaction_energy": 19.0, "error": 0.7, "type": "loss of formaldehyde"}, {"product": "C.C=C(F)/C(=C\\CC)CO", "barrier": 88.3, "reaction_energy": 21.3, "error": 0.7, "type": "loss of methane"}]}

{"reactant": "O=C(CCl)CC(O)F", "reactions_kcal_mol": [{"product": "F.O=CCC(=O)CCl", "barrier": 46.0, "reaction_energy": 12.7, "error": 0.6, "type": "loss of hydrogen fluoride"}, {"product": "F.O=C(/C=C/O)CCl", "barrier": 54.3, "reaction_energy": 15.6, "error": 0.6, "type": "loss of hydrogen fluoride"}, {"product": "O/C(=C/Cl)CC(O)F", "barrier": 67.4, "reaction_energy": 11.3, "error": 0.6, "type": "[1,3] hydrogen shift"}, {"product": "O.O=C(/C=C\\F)CCl", "barrier": 69.5, "reaction_energy": 23.6, "error": 0.6, "type": "loss of water"}, {"product": "O/C(=C\\C(O)F)CCl", "barrier": 72.8, "reaction_energy": 9.9, "error": 0.6, "type": "[1,3] hydrogen shift"}, {"product": "CC(=O)CCl.O=CF", "barrier": 88.0, "reaction_energy": 8.2, "error": 0.6}]}

{"reactant": "C=C([C@@H]1[C@@H](O)N1C)N(C)C", "reactions_kcal_mol": [{"product": "C=NC(O)/C=C(\\C)N(C)C", "barrier": 35.0, "reaction_energy": -15.3, "error": 0.7}, {"product": "C=C(C(O)/C=N\\C)N(C)C", "barrier": 68.1, "reaction_energy": -10.3, "error": 2.1}]}